Calculated reactions, lowest barriers found (gas phase, no zero-point energy; machine-learned potential)

Start: CC1(SS)C=NBC1

| product | barrier (kcal/mol) | reaction energy (kcal/mol) |
|---|---|---|
| CC1(C)C=NBSS1 | 30.8 ± 0.6 | -23.7 ± 0.6 |
| C#[N+][BH-](S)CC(C)=S | 50.1 ± 2.1 | 8.9 ± 0.6 |